Computed reactions, easiest found (electronic energies, gas phase; relative to separate molecules; ±4 kJ/mol)

{
  "reactant": "CN1CC(=O)S1.N=C(N)C(O)Br",
  "reactions_kj_mol": [
    {
      "product": "CN(S)CC(=O)OC(Br)C(=N)N",
      "reaction_energy": -66,
      "barrier": 163
    }
  ]
}